Calculated relative energies of isomers, kJ/mol (electronic energies, gas phase; best shapes found; from a machine-learned potential, ±2 kJ/mol)

C[SiH2]CC1CNCS1  0
C[SiH2]C1CNCSC1  1
C[SiH2]C/C=C/NCS  58
C=NCC(S)C[SiH2]C  62
C=NCSCC[SiH2]C  73
C[SiH2]/C=C/CNCS  75
C[SiH2]/C=C\CNCS  86
C[SiH2]C[C-]1C[NH2+]CS1  284